Loss of ethane, calculated (electronic energies, gas phase; products apart; closed-shell steps only)

(barrier, reaction energy; kcal/mol)
CCO/N=C1\CCC1C>>CC.CC1CC=C1N=O  82.1 ± 0.7  33.5 ± 2.1
CCC(=N)PCNC>>CC.CNCP=C=N  86.8 ± 0.6  24.0 ± 0.6
CCC(=N)C(N)(N)N>>CC.N#CC(N)(N)N  107.0 ± 2.1  10.4 ± 0.6
CCC1=C(O)CO[SiH2]P1O>>CC.O=C1CO[SiH2]/C1=P/O  72.1 ± 0.7  -3.4 ± 0.7
CCC(N)(O)C(C)(Br)Br>>CC.CC(Br)(Br)C(N)=O  79.5 ± 0.6  0.1 ± 0.6
CCC(=N)[C@@H](Cl)C[C@@H](O)CC>>CC.CC[C@H](O)C[C@H](Cl)C#N  107.7 ± 2.1  12.7 ± 0.8
CCC1(O)OCCCN1C>>CC.CN1CCCOC1=O  75.6 ± 0.7  -4.8 ± 0.7
CCCC(C)C(=O)CBr>>C=C(C)C(=O)CBr.CC  97.7 ± 0.6  20.6 ± 0.6
CCC/N=C\CN>>C=N/C=C/N.CC  80.8 ± 0.5  14.3 ± 0.5
CC[C@@H](Br)[C@@](C)(O)CC>>CC.CCC(Br)C(C)=O  85.8 ± 0.6  11.0 ± 0.6
CC[C@@H](C)[C@@](C)(F)CC>>C=CC(C)(F)CC.CC  118.7 ± 0.7  23.6 ± 0.6
C/C=C(/C=C/N)SC(=N)CC>>C/C=C(/C=C/N)SC#N.CC  104.7 ± 0.8  14.9 ± 0.8